Computed reactions, easiest found (electronic energies, gas phase; products apart)

product, barrier, reaction energy (kJ/mol)

From CC=C=C=NC1=CC(C)O1
CC=C=C=NC(=O)/C=C/C	111 ± 3	-117 ± 3
CC=C=C=NC(=O)/C=C\C	130 ± 3	-108 ± 3
C/C=C1/[C]N=C2O[C@@H](C)[C@@H]21	188 ± 3	96 ± 3
C/C=C1/C#[N+][C-]=CC(C)O1	236 ± 3	115 ± 3
C/C=C1\C#[N+][C-]=CC(C)O1	238 ± 3	119 ± 3
CC=C=C=N[C-]1CC(C)=[O+]1	252 ± 3	145 ± 9
C#CN=C=C=CC.CC=O	278 ± 9	111 ± 3
CC=C=CN=C=CC(C)=O	376 ± 3	-104 ± 3


From O=C1[C@@H]2C[C@@H]2P1F
O=C=CC/C=P\F	126 ± 2	2 ± 2
O=C1C=CCP1F	205 ± 2	-90 ± 2
C=C/C=P\F.[C-]#[O+]	237 ± 9	-14 ± 2
O=CP(F)C1C=C1	290 ± 2	160 ± 2
OC1=C2CC2P1F	331 ± 2	215 ± 2